Calculated start, saddle point and product (gas phase, no zero-point energy; ±0.6 kcal/mol)

C=C(C)/N=C(\F)ON(C)CC → C=C(C)NC(=O)F.C=NCC

24
reactant, positions in Å
C 3.5 1.8 -0.4
C 2.7 0.9 0.1
C 3.1 -0.3 1.0
N 1.3 1.0 -0.3
C 0.4 0.4 0.1
F 0.4 -0.6 1.0
O -0.9 0.7 -0.2
N -1.6 -0.5 -0.7
C -1.7 -0.2 -2.1
C -2.9 -0.5 -0.0
C -2.7 -0.8 1.5
H 4.6 1.7 -0.1
H 3.2 2.6 -1.0
H 2.8 -1.2 0.6
H 4.2 -0.2 1.1
H 2.7 -0.2 2.0
H -2.2 -1.1 -2.6
H -0.7 -0.1 -2.6
H -2.3 0.7 -2.3
H -3.4 -1.3 -0.5
H -3.4 0.4 -0.2
H -2.2 -1.8 1.6
H -3.7 -0.9 1.9
H -2.2 -0.0 2.0

24
transition state, 24.0 kcal/mol above the reactant
C 3.1 1.6 -1.0
C 2.4 0.8 -0.2
C 3.1 -0.4 0.4
N 1.0 1.1 -0.0
C 0.4 0.6 1.0
F 1.0 0.1 2.1
O -0.9 0.6 1.1
N -1.5 -0.8 -0.3
C -0.9 -0.3 -1.4
C -2.9 -0.4 -0.1
C -3.4 -0.8 1.2
H 4.1 1.4 -1.3
H 2.5 2.4 -1.5
H 2.5 -1.3 0.4
H 4.0 -0.6 -0.1
H 3.3 -0.2 1.5
H -0.3 -1.1 -1.9
H 0.0 0.3 -1.1
H -1.5 0.3 -2.1
H -3.4 -0.9 -0.9
H -3.0 0.7 -0.3
H -3.3 -1.9 1.4
H -4.5 -0.6 1.2
H -2.9 -0.3 2.0

24
product, -44.9 kcal/mol relative to the reactant
C 2.8 1.4 -1.2
C 2.2 0.9 -0.1
C 2.6 -0.3 0.6
N 1.0 1.5 0.3
C 0.0 1.2 1.2
F 0.3 0.1 1.9
O -1.0 1.8 1.4
N -1.4 -1.3 -0.9
C -0.8 -0.4 -1.5
C -2.8 -1.0 -0.5
C -2.9 -1.3 1.0
H 3.7 0.9 -1.5
H 2.4 2.3 -1.7
H 1.9 -1.1 0.5
H 3.6 -0.6 0.2
H 2.8 -0.1 1.7
H 0.2 -0.6 -1.9
H 0.7 2.4 -0.2
H -1.3 0.6 -1.7
H -3.4 -1.7 -1.0
H -3.0 -0.0 -0.7
H -2.6 -2.3 1.3
H -3.9 -1.2 1.3
H -2.3 -0.6 1.6

Bond lengths, start to saddle to product (Å; atoms in order): O7-N8 1.47, 2.01, 3.85; C9-H18 1.09, 1.16, 3.42; N4-H18 3.29, 1.65, 1.01


C=C1CON(C)C(C)N1 → CC1=NC(C)N(C)OC1 ([1,3] hydrogen shift)

21
reactant, positions in Å
C 0.3 2.1 -2.1
C 0.5 1.2 -1.1
C 1.1 1.6 0.2
O 1.3 0.5 1.0
N -0.0 -0.2 1.1
C 0.0 -1.0 2.3
C -0.0 -1.0 -0.1
C -1.4 -1.7 -0.3
N 0.2 -0.1 -1.3
H -0.1 1.8 -3.1
H 0.7 3.1 -2.0
H 0.5 2.3 0.7
H 2.1 2.0 0.1
H 0.8 -1.7 2.3
H -0.9 -1.5 2.4
H 0.1 -0.3 3.1
H 0.8 -1.7 -0.1
H -1.5 -2.5 0.5
H -1.4 -2.2 -1.2
H -2.2 -1.0 -0.2
H -0.4 -0.3 -2.1

21
transition state, 55.9 kcal/mol above the reactant
C 0.3 1.8 -2.3
C 0.6 1.2 -1.0
C 1.0 1.6 0.3
O 1.2 0.5 1.2
N -0.0 -0.2 1.1
C -0.0 -1.0 2.3
C -0.0 -1.0 -0.1
C -1.3 -1.7 -0.3
N 0.3 -0.1 -1.2
H -0.8 2.0 -2.4
H 0.9 2.7 -2.5
H 0.3 2.3 0.7
H 2.0 2.1 0.2
H 0.8 -1.7 2.3
H -0.9 -1.6 2.4
H 0.1 -0.4 3.2
H 0.8 -1.7 -0.0
H -1.5 -2.5 0.4
H -1.3 -2.2 -1.3
H -2.1 -1.0 -0.3
H 0.1 0.3 -2.4

21
product, -11.2 kcal/mol relative to the reactant
C 0.4 1.9 -2.3
C 0.4 1.0 -1.1
C 0.8 1.6 0.2
O 1.0 0.6 1.2
N -0.2 -0.3 1.2
C -0.0 -1.0 2.4
C -0.0 -1.1 -0.0
C -1.2 -2.0 -0.2
N 0.1 -0.2 -1.2
H -0.2 2.7 -2.2
H 1.4 2.3 -2.5
H -0.0 2.3 0.5
H 1.7 2.1 0.1
H 0.8 -1.7 2.4
H -0.9 -1.6 2.5
H 0.0 -0.3 3.2
H 0.9 -1.7 0.0
H -1.3 -2.7 0.6
H -1.2 -2.5 -1.2
H -2.1 -1.4 -0.2
H 0.1 1.3 -3.2

Bond lengths, start to saddle to product (Å; atoms in order): N9-H21 1.01, 1.28, 2.50; C1-H21 2.56, 1.58, 1.09


CC(O)=C=CCN → CC(=O)/C=C/CN ([1,3] hydrogen shift)

16
reactant, positions in Å
C 1.4 2.3 -0.2
C 0.3 1.4 -0.7
O -0.8 2.1 -1.2
C 0.3 0.1 -0.6
C 0.3 -1.2 -0.5
C -0.3 -2.0 0.6
N -1.7 -1.8 0.7
H 1.7 2.9 -1.1
H 1.0 3.0 0.5
H 2.2 1.7 0.2
H -1.4 1.5 -1.5
H 0.6 -1.8 -1.4
H 0.3 -1.7 1.5
H -0.1 -3.0 0.5
H -1.9 -0.8 0.9
H -2.1 -2.3 1.5

16
transition state, 41.7 kcal/mol above the reactant
C 1.5 2.0 -0.9
C 0.1 1.5 -0.8
O -0.8 2.2 -1.3
C -0.5 0.4 -0.2
C 0.2 -0.7 0.2
C -0.3 -1.9 0.8
N -1.8 -1.9 0.8
H 1.7 2.4 -1.9
H 1.6 2.8 -0.2
H 2.2 1.2 -0.6
H -1.5 1.4 -0.9
H 1.3 -0.7 0.0
H 0.1 -2.0 1.8
H -0.0 -2.8 0.2
H -2.1 -1.0 0.8
H -2.1 -2.4 1.6

16
product, -28.2 kcal/mol relative to the reactant
C 1.6 1.7 -1.3
C 0.1 1.5 -1.3
O -0.7 2.2 -2.0
C -0.5 0.4 -0.5
C 0.2 -0.4 0.3
C -0.4 -1.5 1.1
N -1.8 -1.5 1.1
H 1.8 2.5 -2.0
H 1.9 2.0 -0.3
H 2.1 0.8 -1.5
H -1.6 0.3 -0.6
H 1.3 -0.3 0.3
H 0.1 -1.4 2.1
H -0.0 -2.5 0.7
H -2.2 -0.7 1.6
H -2.2 -2.4 1.6

Bond lengths, start to saddle to product (Å; atoms in order): O3-H11 0.96, 1.19, 2.55; C4-H11 2.40, 1.57, 1.08